Computed reactions, easiest found (gas phase, no zero-point energy; products apart; closed-shell steps only)

reaction, reaction energy, barrier (kJ/mol)
CC[C@@]1(C)C[SiH2]N(O)[C@H]1C>>CCC1(C)C[SiH2]N=C1C.O  -136 ± 3  229 ± 3
CC[C@@]1(C)C[SiH2]N(O)[C@H]1C>>CC[C@@]1(C)C[SiH]=N[C@H]1C.O  0 ± 3  281 ± 3
CC[C@@]1(C)C[SiH2]N(O)[C@H]1C>>CC[C@@]1(C)C[N+](=[SiH-])[C@H]1C.O  34 ± 3  344 ± 3
CC[C@@]1(C)C[SiH2]N(O)[C@H]1C>>C=[SiH]N(O)[C@@H](C)[C@@H](C)CC  150 ± 3  354 ± 9
CCC(=S)N1CC1(C)NO>>CC/C(S)=N/C/C(C)=N/O  -85 ± 3  51 ± 3
CCC(=S)N1CC1(C)NO>>CCC(=S)NC/C(C)=N/O  -139 ± 3  273 ± 3
C=C1CCSN1C(N)=S>>CC1=[N+](C(=N)[S-])SCC1  67 ± 3  143 ± 3
C=C1CCSN1C(N)=S>>C=C1CCSN1C(=N)S  61 ± 3  169 ± 3
C=C1CCSN1C(N)=S>>C=C1CCS[NH+]1C(=N)[S-]  126 ± 3  199 ± 3
C=C1CCSN1C(N)=S>>C#CCCS/N=C(\N)S  142 ± 3  249 ± 3
C=C1CCSN1C(N)=S>>C/C(CC=S)=N\C(N)=S  5 ± 3  257 ± 9
C=C1CCSN1C(N)=S>>C=CC(=C)N(S)C(N)=S  71 ± 3  313 ± 9
CC1=NCOB1N>>C=C1NCOB1N  44 ± 2  313 ± 2
CC1=NCOB1N>>CC1=NC=[O+][BH-]1N  168 ± 2  372 ± 2
CC1=NCOB1N>>C/C=N/COB=N  187 ± 2  373 ± 2